Loss of water, calculated (gas phase, no zero-point energy; products apart; closed-shell steps only)

(barrier, reaction energy; kJ/mol)
CSC(C)(C)OCCO | C=COC(C)(C)SC.O | 322 ± 3 | 46 ± 3
C=N[C@H](CO)[C@@H](C)N | C=NC(=C)C(C)N.O | 313 ± 2 | 45 ± 2
CNO[Si@H](C)[C@@H](CF)N(C)O | C=N[C@H](CF)[Si@@H](C)ONC.O | 243 ± 3 | -101 ± 3
CC(C)([C@@H](N)O)[C@H](O)S | CC(C)(C=S)C(N)O.O | 175 ± 3 | 57 ± 3
CCC1(O)CCC1(C)C | CCC1=CCC1(C)C.O | 297 ± 2 | 73 ± 2
O=C(CCCO)CC1CC1 | C=CCC(=O)CC1CC1.O | 305 ± 2 | 61 ± 2
C/C=C/[C@H](C)[C@@](O)(Cl)CC | C/C=C/C(C)/C(Cl)=C\C.O | 329 ± 3 | 84 ± 3
CC1=CCSC(F)N1O | CC1=CCSC(F)=N1.O | 330 ± 3 | -137 ± 3
C=C(C)[C@](C)(O)[C@@H](O)CBr | C=C(C)C(=C)C(O)CBr.O | 303 ± 3 | 55 ± 3
CC[C@H](O)[C@@](C)(N)O | C/C=C/C(C)(N)O.O | 307 ± 2 | 69 ± 2